Calculated reactions, lowest barriers found (gas phase, no zero-point energy; reactants and products apart; closed-shell steps only)

CN(C)C.N=CCF

| product | barrier (kcal/mol) | reaction energy (kcal/mol) |
|---|---|---|
| CNC(CF)N(C)C | 70.2 ± 0.6 | -15.0 ± 0.6 |
| CC(=N)CF.CNC | 92.8 ± 0.6 | -9.7 ± 0.6 |

CCC(N)/C=C/SC

| product | barrier (kcal/mol) | reaction energy (kcal/mol) |
|---|---|---|
| C=C.CSC/C=C\N | 62.0 ± 0.6 | +21.6 ± 0.6 |
| C=CSC.CCC=N | 73.2 ± 2.1 | +17.5 ± 0.6 |
| CS[C@H]1CC[C@H](N)C1 | 102.6 ± 0.6 | -15.4 ± 0.6 |
| CC.CS/C=C/C=N | 103.3 ± 0.6 | +11.7 ± 0.6 |

N=CCCF.S

| product | barrier (kcal/mol) | reaction energy (kcal/mol) |
|---|---|---|
| NC(S)CCF | 24.6 ± 0.4 | -16.9 ± 0.4 |
| FCCCNS | 64.1 ± 2.0 | -3.6 ± 0.4 |
| F.N=CCCS | 65.9 ± 0.4 | -7.1 ± 0.4 |

C=[N+](C)[O-].CC(=N)CCO

| product | barrier (kcal/mol) | reaction energy (kcal/mol) |
|---|---|---|
| CN1CNC(C)(CCO)O1 | 14.2 ± 0.7 | -21.8 ± 0.7 |
| CC(=N)CC(O)CN(C)O | 49.9 ± 0.7 | -22.2 ± 0.7 |